Calculated start, saddle point and product (gas phase, electronic energies; machine-learned potential, ±0.6 kcal/mol)

C#CB(O)O.CC#[O+] → C#CB(O)/[O+]=C(/C)O

Start (Å)
C -0.897 0.894 -0.772
C -1.567 1.696 -0.159
B -0.056 -0.108 -1.582
O 0.908 -0.795 -0.881
O -0.197 -0.350 -2.892
H -2.176 2.411 0.344
H 1.403 -1.391 -1.453
H -0.880 0.153 -3.340
C 0.333 -0.776 1.944
C 1.218 0.219 1.405
O 1.929 1.027 1.115
H -0.626 -0.657 1.441
H 0.254 -0.594 3.015
H 0.765 -1.753 1.730

Saddle point (Å), 20.5 kcal/mol above the start
C -1.036 1.622 -1.000
C -1.923 2.443 -0.946
B 0.067 0.615 -1.088
O -0.306 -0.833 -0.306
O 0.968 0.323 -2.013
H -2.701 3.169 -0.902
H -0.277 -1.721 -0.694
H 1.084 0.967 -2.717
C 0.734 -1.490 1.856
C 0.535 -0.525 0.768
O 0.940 0.599 0.597
H -0.227 -1.689 2.329
H 1.433 -1.073 2.574
H 1.120 -2.427 1.455

Product (Å), -8.3 kcal/mol from the start
C -0.775 2.030 -0.832
C -1.692 2.819 -0.797
B 0.363 1.059 -0.922
O -0.460 -1.471 -0.434
O 1.212 0.812 -1.905
H -2.496 3.517 -0.769
H -0.710 -2.380 -0.219
H 1.102 1.353 -2.692
C 0.671 -1.636 1.708
C 0.283 -0.926 0.472
O 0.657 0.252 0.272
H -0.226 -1.805 2.306
H 1.381 -1.042 2.271
H 1.101 -2.604 1.455

Changing bonds at start, saddle and product (Å; atoms numbered as listed): B3–O4 1.38, 1.69, 2.71; B3–O11 3.54, 1.90, 1.47; O4–C10 2.52, 1.40, 1.29


CC1=C=C(C)C(F)=C(N)O1 → CC1=C2C(C)=C2C(=N)O1.F (loss of hydrogen fluoride)

Start (Å)
C -1.790 -1.586 1.579
C -0.872 -0.865 0.654
C -0.520 -1.181 -0.608
C 0.396 -0.271 -1.227
C 0.840 -0.514 -2.633
C 0.873 0.812 -0.531
F 1.760 1.707 -1.038
C 0.450 1.086 0.765
N 0.873 2.155 1.462
O -0.397 0.301 1.360
H -2.635 -0.957 1.863
H -2.158 -2.470 1.071
H -1.275 -1.884 2.494
H 1.522 -1.367 -2.635
H 1.340 0.341 -3.081
H -0.028 -0.805 -3.221
H 1.526 2.788 1.044
H 0.546 2.300 2.397

Saddle point (Å), 44.4 kcal/mol above the start
C -1.853 -1.664 1.554
C -0.903 -0.827 0.773
C -0.466 -1.026 -0.471
C 0.435 -0.256 -1.288
C 0.862 -0.540 -2.676
C 0.726 0.704 -0.439
F 1.984 2.317 -0.642
C 0.375 1.061 0.883
N 0.902 2.128 1.401
O -0.482 0.286 1.533
H -2.736 -1.089 1.833
H -2.159 -2.512 0.950
H -1.386 -2.028 2.469
H 1.543 -1.391 -2.671
H 1.367 0.323 -3.102
H -0.005 -0.814 -3.274
H 1.578 2.517 0.544
H 0.670 2.400 2.340

Product (Å), +26.7 kcal/mol from the start
C -1.879 -1.752 1.618
C -0.947 -0.852 0.899
C -0.393 -0.848 -0.304
C 0.421 -0.354 -1.380
C 0.846 -0.657 -2.755
C 0.468 0.424 -0.338
F 2.381 3.100 -0.563
C 0.307 1.058 0.946
N 0.854 2.140 1.338
O -0.542 0.288 1.674
H -2.792 -1.228 1.901
H -2.142 -2.581 0.968
H -1.425 -2.149 2.525
H 1.436 -1.573 -2.760
H 1.440 0.163 -3.147
H -0.029 -0.817 -3.382
H 1.860 2.846 0.189
H 0.585 2.381 2.286

Changing bonds at start, saddle and product (Å; atoms numbered as listed): C6–F7 1.36, 2.05, 3.30; N9–H17 1.00, 1.16, 1.68; C3–C6 2.43, 2.10, 1.54; F7–H17 2.36, 1.27, 0.95